Computed reactions and barriers (gas phase, no zero-point energy; products apart; ±0.6 kcal/mol)

CC(O)C[N:1](C)C[SH:2]>>CC(O)C[NH+:1](C)C[S-:2]
broken S2-H3; formed N1-H3
barrier 25.2 kcal/mol; ΔE 12.7 kcal/mol

CN(CS)[CH2:3][CH:1](C)[OH:2]>>CN(CS)/[CH:3]=[CH:1]\C.[OH2:2]
broken C1-O2, C3-H4; formed O2-H4
barrier 71.9 kcal/mol; ΔE 11.6 kcal/mol

CN(CS)[CH2:3][CH:1](C)[OH:2]>>CN(CS)[CH3:3].C[CH:1]=[O:2]
broken C1-C3, O2-H4; formed C3-H4
barrier 91.2 kcal/mol; ΔE 13.6 kcal/mol